Calculated reactions, lowest barriers found (gas phase, no zero-point energy; closed-shell steps only)

Reactions of C/C(=C\N)C(C)C1(C)CC1

| product | barrier (kcal/mol) | reaction energy (kcal/mol) |
|---|---|---|
| C=C(C)CC(N)/C(C)=C/C | 67.2 ± 0.7 | -4.1 ± 0.7 |
| C=C(CC)C(C)/C(C)=C/N | 78.2 ± 2.1 | -6.2 ± 0.7 |
| C[C@@H]1[C@@](C)(CN)[C@@H]2C[C@]12C | 107.1 ± 0.7 | 7.5 ± 0.7 |